[R]COC with silane: calculated barriers against R (electronic energies, gas phase; reactants and products apart; closed-shell steps only; lowest routes found; ±0.018 eV)

R = amino: COCN.[SiH4] → COC(N)[SiH3].[H][H]

| R | barrier relative to R = H (eV) | reaction energy (eV) |
|---|---|---|
| H | 0.00 | +0.37 |
| bromo | +0.03 | +0.33 |
| amino | +0.14 | +0.48 |
| ethyl | +0.23 | +0.45 |
| trifluoromethyl | -0.25 | +0.40 |
| methoxymethyl | +0.21 | +0.39 |
(R = H: 3.38 eV)